[1,3] hydrogen shift, calculated barrier and reaction energy (gas phase, no zero-point energy; closed-shell steps only; machine-learned potential, ±3 kJ/mol)

barrier, reaction energy in kJ/mol
NC(=O)Nc1ccccc1>>NC(=O)/N=C1\C=CC=CC1  329  +122
N#CCNC(N)=O>>N#CCNC(=N)O  203  +67
CC#CNC(=O)NCCO>>CC#C/N=C(\[O-])[NH2+]CCO  195  +96
O=C(O)CNC(=O)NCCO>>O=C(O)C[NH2+]/C([O-])=N/CCO  205  +137
CC(NSS)N1CN1C>>CC([NH2+]S[S-])N1CN1C  137  +76
O=C(NO)Nc1ccco1>>O/N=C(/O)Nc1ccco1  197  +40